Calculated reactions (electronic energies, gas phase; closed-shell steps only; ±0.03 eV)

From C=C(C)C(N)(C#N)C[SiH3]
→ C=C(C)C1(N)C=N[SiH2]C1: Ea = 3.36 eV
→ C=C(C)C(N)=C=N.C=[SiH2]: Ea = 3.57 eV
→ C#CC.N=C=C(N)C[SiH3]: Ea = 3.58 eV
→ C=C(C)C(=N)C#N.C[SiH3]: Ea = 4.45 eV